Isomers, calculated energies in kJ/mol (gas phase, electronic energies; best shapes found; from a machine-learned potential, ±3 kJ/mol)

| isomer | energy |
|---|---|
| C/C(CN)=N\C(=S)C(=O)F | 0 |
| CC1(/N=C(\S)C(=O)F)CN1 | 62 |
| C=C(CN)N1SC1C(=O)F | 115 |

| isomer | energy |
|---|---|
| N/P=C(\P)C(=O)Br | 0 |
| N/P=C(/Br)C(=O)P | 42 |
| NP1C(=O)C1(P)Br | 137 |

| isomer | energy |
|---|---|
| BN1CC=CC(C)=C1CC=C | 0 |
| BN1CC=C=C(C)C1(C)C=C | 183 |
| BN1CC=C=C(C)[C@]12C[C@H]2C | 199 |
| BN1CC#CC(C)=C1CCC | 234 |

| isomer | energy |
|---|---|
| CC(CC#CF)C(=C=O)CO | 0 |
| C=CC(=C)C(F)OC#CCO | 26 |
| CC1C/C1=C(\F)OC#CCO | 113 |